Lowest calculated barriers found (gas phase, no zero-point energy; reactants and products apart; closed-shell steps only; from a machine-learned potential)

C=C1OOC(C)=C1O

| product | barrier (kcal/mol) | reaction energy (kcal/mol) | kind |
|---|---|---|---|
| CC(=O)C1(O)CC1=O | 9.1 ± 2.0 | -40.5 ± 0.4 | [3,3] sigmatropic shift |

C=C(C#N)[C@H]1CC[C@@H](C=O)C1

| product | barrier (kcal/mol) | reaction energy (kcal/mol) | kind |
|---|---|---|---|
| C=C(C#N)C1C=CCC1.C=O | 75.4 ± 0.8 | 29.7 ± 0.8 | loss of formaldehyde |

CC#CC(C)(C)C1CC=CC1

| product | barrier (kcal/mol) | reaction energy (kcal/mol) | kind |
|---|---|---|---|
| C#CC.CC(C)=C1CC=CC1 | 101.3 ± 0.4 | 24.2 ± 0.5 |  |

CS/N=C(\C)N.C[SiH2]CBr

| product | barrier (kcal/mol) | reaction energy (kcal/mol) | kind |
|---|---|---|---|
| CSN([C@H](C)N)[Si@@H](C)CBr | 38.2 ± 0.7 | -29.3 ± 0.7 | addition |
| CSN([C@H](C)N)[Si@H](C)CBr | 42.5 ± 0.7 | -29.8 ± 0.7 | addition |

N[C@H]1N[C@@]1(Cl)C=O

| product | barrier (kcal/mol) | reaction energy (kcal/mol) | kind |
|---|---|---|---|
| N=CN/C(Cl)=C\O | 13.4 ± 0.5 | -10.3 ± 0.5 |  |
| N/C=[NH+]/C(Cl)=C\[O-] | 16.7 ± 0.5 | 3.9 ± 0.5 | ring opening |
| N/C=[NH+]/C(Cl)=C/[O-] | 24.1 ± 0.5 | 12.5 ± 0.5 | ring opening |
| N/C=[NH+]\C(Cl)=C\[O-] | 36.6 ± 0.5 | 10.0 ± 0.5 | ring opening |
| O[C@H]1N[C@H]2N[C@]21Cl | 61.9 ± 0.5 | 21.4 ± 0.5 |  |

C/N=C(\C)C(C)NC

| product | barrier (kcal/mol) | reaction energy (kcal/mol) | kind |
|---|---|---|---|
| C/C=C(\C)NC.C=N | 57.6 ± 0.6 | 20.8 ± 0.6 |  |
| CN/C(C)=C(\C)NC | 66.0 ± 0.6 | 6.1 ± 0.6 | [1,3] hydrogen shift |
| C=N/C(C)=C\C.CN | 78.2 ± 0.6 | 19.4 ± 0.6 | loss of methylamine |